[R]C=O with phosphine (addition): calculated barriers for 20 substituents R (gas phase, electronic energies; relative to separate molecules; lowest routes found)

R = tert-butyl: CC(C)(C)C=O.P → CC(C)(C)C(O)P

| R | barrier (kcal/mol) | reaction energy (kcal/mol) |
|---|---|---|
| 4-fluorophenyl | 44.1 ± 0.7 | -8.3 ± 0.7 |
| cyano | 38.6 ± 0.3 | -18.5 ± 0.4 |
| dihydroxyboryl | 45.1 ± 0.5 | -13.5 ± 0.4 |
| amino | 49.4 ± 0.3 | +3.8 ± 0.3 |
| isopropyl | 42.7 ± 0.4 | -11.8 ± 0.4 |
| H | 40.3 ± 0.2 | -17.6 ± 0.2 |
| dimethylamino | 45.2 ± 0.5 | +6.0 ± 0.4 |
| trifluoromethoxy | 53.8 ± 0.6 | -4.8 ± 0.6 |
| vinyl | 45.0 ± 0.4 | -9.9 ± 0.3 |
| tert-butyl | 42.4 ± 0.5 | -11.3 ± 0.5 |
| methylthio | 50.1 ± 0.4 | -5.2 ± 0.4 |
| methoxymethyl | 41.1 ± 0.4 | -16.1 ± 0.4 |
| isopropenyl | 45.9 ± 0.4 | -8.5 ± 0.4 |
| acetyl | 39.2 ± 0.4 | -19.2 ± 0.4 |
| carboxymethyl | 41.9 ± 0.5 | -15.4 ± 0.5 |
| cyanomethyl | 40.3 ± 0.4 | -15.1 ± 0.4 |
| methylsulfinyl | 35.5 ± 0.4 | -20.0 ± 0.4 |
| carbamoyl | 37.9 ± 0.4 | -16.3 ± 0.5 |
| oxiranyl | 42.6 ± 0.4 | -15.2 ± 0.4 |
| chloromethyl | 40.1 ± 0.3 | -15.9 ± 0.4 |